Isomers, calculated energies in kcal/mol (gas phase, electronic energies; best shapes found; machine-learned potential)

| isomer | energy |
|---|---|
| C[C@@H]1OC(O)=C[C@H]1N | 0.0 |
| C[C@H](O)[C@H](N)C=C=O | 8.8 ± 0.6 |
| C[C@H](O)[C@H](N)C#CO | 38.9 ± 0.6 |

| isomer | energy |
|---|---|
| C=C/C=[O+]\C=C | 0.0 |
| C=CC1C=[O+]C1 | 10.2 ± 0.2 |
| C=C/C=C/[O+]=C | 12.3 ± 0.2 |
| C=C/C=C\[O+]=C | 12.9 ± 0.2 |
| C=CCC1=[O+]C1 | 20.9 ± 0.2 |
| C=C[CH+]C1CO1 | 22.0 ± 0.2 |
| C=CCC1C=[O+]1 | 30.8 ± 0.2 |

| isomer | energy |
|---|---|
| CCC1=CCOC(N)=N1 | 0.0 |
| CCC1=CCOC(=N)N1 | 4.4 ± 0.6 |
| CC/C(=C/CO)N=C=N | 23.1 ± 0.6 |

| isomer | energy |
|---|---|
| CC(=O)N1CCC1=O | 0.0 |
| C=C/C(O)=N/C(C)=O | 5.7 ± 0.6 |
| CC(=O)N1CC=C1O | 28.0 ± 0.6 |
| C/C(O)=[N+]1\CC=C1[O-] | 37.5 ± 0.6 |
| CC(O)N1C=CC1=O | 40.6 ± 0.6 |

| isomer | energy |
|---|---|
| C=C(C)/C(PC)=C(\C)CC | 0.0 |
| CCC1(C)CC(C)=C1PC | 3.3 ± 0.7 |
| C=C(CC)[C@]1(PC)C[C@H]1C | 7.8 ± 0.7 |

| isomer | energy |
|---|---|
| C[NH+]1CC(=O)C(C)(C)[B-]12C=N2 | 0.0 |
| CC1(C)B(C=N)CNCC1=O | 4.7 ± 0.8 |
| C=NCB(C=N)C(C)(C)C=O | 24.5 ± 0.8 |
| CC1(C)[B-](C=N)=CNCC1=[OH+] | 39.3 ± 0.8 |